Substituent effects on [R]C=COCC=C, computed (gas phase, electronic energies; closed-shell steps only; lowest routes found; from a machine-learned potential, ±0.017 eV)

R = methylthio: C=CCO/C=C/SC → CSC1=COCC1C

R,barrier relative to R = H / eV,reaction energy / eV
H,0.00,-0.84
isopropyl,-0.06,-0.91
methylthio,-0.28,-0.95
methoxymethyl,0.02,-0.90
trifluoromethyl,-0.17,-0.88
(R = H: 3.99 eV)